Easiest reactions found, calculated (gas phase, electronic energies; relative to separate molecules; ±2 kJ/mol)

Start: C=CC(=C)C.O/C=C\c1ccccc1
→ C=C(C)[C@H]1C[C@H]2C=CC=CC2=C[C@@H]1O: reaction energy -31 kJ/mol   activation energy 159 kJ/mol